Calculated reaction energies (gas phase, electronic energies; products apart; closed-shell steps only; ±3 kJ/mol)

Reactions of C/C(Cl)=C(\Cl)SOCN

| product | reaction energy (kJ/mol) | kind |
|---|---|---|
| C=O.CC(N)(Cl)C(=S)Cl | 1 | loss of formaldehyde |
| CC(Cl)C(=S)Cl.NC=O | -86 |  |
| C/C(Cl)=C(\Cl)SO.C=N | 87 |  |
| CC(Cl)(OCN)C(=S)Cl | -49 | [1,3] shift of a group |

Reactions of OB(O)OCc1ccc(F)cc1

| product | reaction energy (kJ/mol) | kind |
|---|---|---|
| OB1OC[C@H]2C=CC(F)=C[C@@H]2O1 | 104 |  |

Reactions of C=C(NO)C(=S)OC

| product | reaction energy (kJ/mol) | kind |
|---|---|---|
| CO/C([S-])=C(\C)[NH+]=O | -38 | [1,4] hydrogen shift |
| COC1(S)C/C1=N\O | 123 |  |
| COC1(O)SCC1=N | -124 |  |
| COC(=S)/C(C)=N\O | -38 | [1,3] hydrogen shift |
| CC1(NO)COC1=S | -1 |  |
| C=C1NOC1=S.CO | 125 | loss of methanol |

Reactions of CC1C=NCN(C(C)C)C1

| product | reaction energy (kJ/mol) | kind |
|---|---|---|
| C=N/C=C(/C)CNC(C)C | 59 |  |
| C[C@H]1CN2CN[C@@H]1C2(C)C | -7 |  |